Calculated barriers (gas phase, electronic energies; closed-shell steps only; from a machine-learned potential)

**[C-]#[N+]/C([O-])=C(/C)OC(F)(F)F**
1. C/C(OC(F)(F)F)=C(\[O-])C#N; barrier 99 ± 3 kJ/mol


**C/C=C1\NC=CCS1**
1. C=CC=N.CC=C=S; barrier 216 ± 2 kJ/mol
2. C=C[C@@H]1NC(=S)[C@H]1C; barrier 239 ± 2 kJ/mol
3. CCC1=NC=CCS1; barrier 249 ± 2 kJ/mol
4. C[C@@H]1C2=[NH+][CH-][C@H]1CS2; barrier 265 ± 2 kJ/mol
5. CC=C=N/C=C\CS; barrier 285 ± 2 kJ/mol


**CCONC(N)/N=C/OC**
1. CCO.CO/C=N/C(=N)N; barrier 274 ± 3 kJ/mol
2. CCONC=N.COC=N; barrier 289 ± 3 kJ/mol
3. CCOC(N)(N)/N=C/OC; barrier 296 ± 3 kJ/mol
4. CO[C@@H]1N[C@H](N)NO[C@H]1C; barrier 400 ± 3 kJ/mol


**N=CC1CCNCO1**
1. N/C=C\CCNC=O; barrier 237 ± 2 kJ/mol
2. C=NCCC(O)C=N; barrier 254 ± 2 kJ/mol
3. C=CC(C=N)OCN; barrier 330 ± 2 kJ/mol
4. N=C/C=C/CNCO; barrier 346 ± 2 kJ/mol
5. C1CNCOC1.[C-]#[NH+]; barrier 359 ± 2 kJ/mol
6. C=NCOC(C)C=N; barrier 364 ± 9 kJ/mol
7. C#N.C1CNCOC1; barrier 443 ± 2 kJ/mol


**C=NCC(=O)C1CC1=O**
1. O=C1CNCOC2=C1C2; barrier 168 ± 3 kJ/mol
2. C=CC(=O)CN=C.[C-]#[O+]; barrier 209 ± 9 kJ/mol
3. C=[NH+]/C=C(/[O-])C1CC1=O; barrier 240 ± 3 kJ/mol
4. O=C1C[C@@H]1[C@H]1C=NCO1; barrier 258 ± 3 kJ/mol
5. C=NC/C(O)=C1\CC1=O; barrier 263 ± 3 kJ/mol


**CC[C@@H]1C=C[C@H]1F**
1. CC/C=C/C=C/F; barrier 125 ± 2 kJ/mol